Isomers by computed energy, eV (electronic energies, gas phase; best shapes found)

| isomer | energy |
|---|---|
| C/N=C(\F)CC(C)C | 0.00 |
| CN/C(F)=C/C(C)C | 0.46 ± 0.02 |
| CN[C@@]1(F)C[C@@H](C)C1 | 0.48 ± 0.02 |

| isomer | energy |
|---|---|
| C=C/C(N)=C(C)\N=C(/C)N | 0.00 |
| C=CC(N)/C(C)=N\C(C)=N | 0.35 ± 0.03 |
| C=CC(N)(C(C)=N)C(C)=N | 0.39 ± 0.03 |
| C=C[C@]1(N)C(C)=N[C@]1(C)N | 0.64 ± 0.03 |

| isomer | energy |
|---|---|
| CO[SiH](N)OCC(N)=O | 0.00 |
| CO[SiH](N)O/C=C(\N)O | 1.10 ± 0.03 |
| CO[SiH](N)O/C=C(\[NH3+])[O-] | 1.87 ± 0.03 |

| isomer | energy |
|---|---|
| CCC(CO)OP(=O)(O)O | 0.00 |
| CCC(O)COP(=O)(O)O | 0.02 ± 0.03 |
| CCC1COP(O)(O)(O)O1 | 0.41 ± 0.03 |

| isomer | energy |
|---|---|
| C#CC1SC=C(C(C)=O)S1 | 0.00 |
| C#CC1SC=C(C(=C)O)S1 | 0.51 ± 0.03 |
| C#C[C@H]1SC2=C(O)C[C@H]2S1 | 1.12 ± 0.03 |
| C#CC1SCC(C(=C)[O-])=[S+]1 | 2.08 ± 0.09 |

| isomer | energy |
|---|---|
| CC1=C[C@H](C)C[C@](C)(F)N1 | 0.00 |
| C/C(N)=C/C(C)/C=C(/C)F | 0.99 ± 0.03 |
| CC(=N)[C@H]1[C@H](C)[C@H]1[C@@H](C)F | 1.13 ± 0.03 |
| CC(=N)[C@H]1[C@@H](C)[C@H]1[C@@H](C)F | 1.23 ± 0.03 |